Isomers by computed energy, kcal/mol (gas phase, no zero-point energy; best shapes found; from a machine-learned potential, ±0.6 kcal/mol)

| isomer | energy |
|---|---|
| CCC(C)(C=O)NC | 0 |
| CNC1(C)CCOC1 | 3 |
| C=CC(C)(CO)NC | 13 |
| C/N=C(\C)CCOC | 13 |

| isomer | energy |
|---|---|
| CC/C(C)=C(\F)C(C)=O | 0 |
| C/C=C(C)\C(F)=C(\C)O | 10 |
| C=C(O)/C(F)=C(\C)CC | 13 |
| C=C(CC)/C(F)=C(/C)O | 13 |

| isomer | energy |
|---|---|
| CCC(Cl)C(=N)CCO | 0 |
| CC/C(Cl)=C(\N)CCO | 5 |
| CCC(Cl)/C(N)=C\CO | 6 |

| isomer | energy |
|---|---|
| C[SiH]1CCCN1 | 0 |
| C1CNC[SiH2]C1 | 30 |
| C=NC[SiH2]CC | 43 |
| C=CC[SiH2]CN | 43 |
| CCCN1C[SiH2]1 | 54 |
| [CH-]1[NH2+]CCC[SiH2]1 | 80 |

| isomer | energy |
|---|---|
| CCO/C=C/PC | 0 |
| CCOC1CP1C | 3 |
| CCOC/C=P/C | 7 |

| isomer | energy |
|---|---|
| C/C(Br)=C(\CCl)SN | 0 |
| C=C(SN)C(C)(Cl)Br | 4 |
| CC(=S=N)C(C)(Cl)Br | 18 |